Lowest calculated barriers found (gas phase, no zero-point energy; reactants and products apart; closed-shell steps only)

Start: CCC1=C(C)N1.CNOC#CF
- CCC1=C(C)[NH+]1/C(F)=[C-]\ONC: barrier 8.2 ± 0.8 kcal/mol, reaction energy -10.8 ± 0.8 kcal/mol  (addition)
- C=C1NC1(CC)/C(=C/F)ONC: barrier 25.4 ± 0.9 kcal/mol, reaction energy -93.0 ± 0.8 kcal/mol  (addition)

Start: C/C(N)=C(\O)C1=C(N)C1O
- C[C@H](N)/C(O)=C1\C(=N)[C@H]1O: barrier 39.8 ± 0.7 kcal/mol, reaction energy +3.5 ± 0.7 kcal/mol  ([1,5] hydrogen shift)
- CC(=N)/C(O)=C/C(N)=C/O: barrier 59.1 ± 0.7 kcal/mol, reaction energy -32.9 ± 0.7 kcal/mol
- CC(N)=C=C1C(=N)C1O.O: barrier 61.1 ± 0.7 kcal/mol, reaction energy +35.2 ± 0.7 kcal/mol  (loss of water)

Start: CC(C)CC(N)=C=O
- CC(C)/C=C(\N)C=O: barrier 56.6 ± 0.6 kcal/mol, reaction energy -15.8 ± 0.6 kcal/mol  ([1,3] hydrogen shift)
- CC1CC(N)=C(O)C1: barrier 69.0 ± 0.6 kcal/mol, reaction energy -18.8 ± 0.6 kcal/mol
- CC(C)C=C=C=O.N: barrier 71.0 ± 0.6 kcal/mol, reaction energy +22.8 ± 0.6 kcal/mol  (loss of ammonia)
- CC(C)CC=N.[C-]#[O+]: barrier 71.6 ± 0.6 kcal/mol, reaction energy -8.8 ± 0.6 kcal/mol  (loss of carbon monoxide)

Start: CC=C=O.O=COO
- CC=O.O=CO.[C-]#[O+]: barrier 14.1 ± 0.3 kcal/mol, reaction energy -71.2 ± 0.3 kcal/mol  (loss of carbon monoxide)
- CCC(=O)OOC=O: barrier 25.0 ± 0.3 kcal/mol, reaction energy -36.2 ± 0.3 kcal/mol  (addition)
- CC(C=O)C(=O)OO: barrier 31.8 ± 0.4 kcal/mol, reaction energy -27.1 ± 0.3 kcal/mol